Isomers, calculated energies in kcal/mol (gas phase, electronic energies; best shapes found; ±0.6 kcal/mol)

CC/C(O)=C/C(C)=N  0.0
CCC(=O)CC(C)=N  1.9
C=C(N)CC(=O)CC  4.6
C/C=C(/O)CC(C)=N  12.0
C=C1CC(O)(CC)N1  21.1

C/C(=C/CO)C(=O)O  0.0
C/C(=C/C=O)C(O)O  15.8
CC(/C=C\O)=C(O)O  17.3

C=NO/C=C/C(C)C  0.0
C=CC(C)CCN=O  7.0
C=NOC[C@H]1C[C@@H]1C  7.3

CC(=O)/C(C)=C/C(N)=O  0.0
C=C(C(C)=O)[C@H]1O[C@@H]1N  39.9
CC(=O)/C(C)=C/C=[NH+]\[O-]  55.5
C=C(/C=C/NO)C(C)=O  62.8
CC(=O)/C(C)=C/C1NO1  69.4

C[C@]1(CN)S[C@@H]1CCF  0.0
C=C(CN)C(S)CCF  6.7
NC/C(=C/CCF)CS  7.9

CC(C)[C@H]1CC[C@@H](Br)C1  0.0
CC(C)=CCCC(C)Br  12.3
CC(C)[C@H]1CC[C@@]1(C)Br  14.9